Calculated barriers for different R in [R]C=CO with hydroxyborane (addition) (electronic energies, gas phase; relative to separate molecules; lowest routes found)

R = 2-hydroxyethyl: BO.O/C=C/CCO → BOC(O)CCCO

barrier, kcal/mol
BO.C=CO → BOC(C)O: 43.6 ± 0.4
BO.CC(C)/C=C/O → BOC(O)CC(C)C: 44.5 ± 0.6
BO.O/C=C/CCO → BOC(O)CCCO: 44.7 ± 0.6
BO.CS/C=C/O → BOC(O)CSC: 45.2 ± 0.5
BO.O/C=C/C(F)(F)F → BOC(O)CC(F)(F)F: 46.4 ± 0.6
BO.CC#C/C=C/O → BOC(O)CC#CC: 47.1 ± 0.6
BO.O/C=C/c1ccncc1 → BOC(O)Cc1ccncc1: 47.9 ± 0.8
BO.CO/C=C/O → BOC(O)COC: 48.5 ± 0.5